Addition: 25 computed examples (electronic energies, gas phase; relative to separate molecules; closed-shell steps only)

barrier in kcal/mol
- CC1(N)C=C1N.Oc1nnon1 → C[C@]1(N)C[C@]1(N)Oc1nnon1: 3.5 ± 0.8
- BO.C=C[SiH2]Cl → [BH3-][OH+][SiH](Cl)C=C: 12.7 ± 0.4
- C=CC(=C)C.COC[SiH2]Cl → COC[SiH](Cl)CC=C(C)C: 31.1 ± 0.7
- C=C(C)OP.CC(=S)P1CC1 → C=C(SC(C)(C)OP)P1CC1: 31.2 ± 0.8
- CN=C=CON.O=C=C(F)NO → C/N=C(/CON)N(O)C(F)=C=O: 33.3 ± 0.8
- Nc1ccc([SiH2]Cl)cc1.c1ccoc1 → Nc1ccc([Si@H](Cl)[C@H]2C=CCO2)cc1: 34.2 ± 1.0
- CC(=O)C[SiH2]Cl.c1ccoc1 → CC(=O)C[Si@H](Cl)[C@H]1C=CCO1: 35.1 ± 0.8
- Cl[SiH2]c1ccco1.S → S[C@H]1C=C[C@H]([SiH2]Cl)O1: 41.0 ± 0.6
- BO.Cl[SiH2]c1cccs1 → OBC1([SiH2]Cl)C=CCS1: 42.1 ± 0.7
- C=CO.Cl[SiH2]Cc1ccccc1 → O=CCC1C=CC(C[SiH2]Cl)=CC1: 46.4 ± 0.9
- C=CC=C.FC(F)(F)O[SiH2]Cl → C=C[C@H](C)[Si@H](Cl)OC(F)(F)F: 47.1 ± 0.8
- C=COC.CO[SiH2]Cl → COCC[SiH](Cl)OC: 47.4 ± 0.6
- C=C1[C@H](N)[C@H]1O.CO/C=C/[SiH3] → CO[C@H](C[SiH3])CC1=C(O)[C@H]1N: 48.3 ± 0.8
- Cl.Cl[SiH2]c1ccccc1 → Cl[SiH2]C1=CC=CCC1Cl: 48.8 ± 0.7
- CS.N#Cc1ccc([SiH2]Cl)cc1 → CSC(=N)c1ccc([SiH2]Cl)cc1: 49.3 ± 0.8
- C#N.NC[SiH2]Cl → N=CNC[SiH2]Cl: 50.6 ± 0.4
- C=CC=C.COC[SiH2]Cl → C=C[C@H](C)[Si@@H](Cl)COC: 52.5 ± 0.6
- C#N.Cl[SiH2]c1cccs1 → N#C[C@H]1C=C[C@H]([SiH2]Cl)S1: 53.4 ± 0.6
- B1CC=CC1.CN1[C@H]2NN[C@H]21 → CN1[C@H]2NN([C@@H]3CBCC3)[C@H]21: 53.9 ± 2.2
- Cc1ccc([SiH2]Cl)cc1.c1ccoc1 → Cc1ccc([SiH2]Cl)c(C2C=CCO2)c1: 55.4 ± 1.0
- C=CO.O[SiH2]Cl → OCCO[SiH2]Cl: 59.1 ± 0.4
- C=COC.COc1ccc([SiH2]Cl)cc1 → C=C(OC)C1C=C(OC)CC=C1[SiH2]Cl: 64.6 ± 1.0
- CC(=O)C[SiH2]Cl.Oc1ccccc1 → CC(=O)C[Si@H](Cl)[C@H]1C=C(O)C=CC1: 66.0 ± 2.3
- C=CO.OCC[SiH2]Cl → OCCC(CO)[SiH2]Cl: 92.4 ± 0.8
- C=COC.COC[SiH2]Cl → COC(C)COC[SiH2]Cl: 93.8 ± 0.6